Calculated reactions, lowest barriers found (gas phase, no zero-point energy)

Start: C=CN(C)O/C=C(\O)CO

| product | barrier (kJ/mol) | reaction energy (kJ/mol) | kind |
|---|---|---|---|
| C=CN(C)C(O)(C=O)CO | 83 ± 9 | -189 ± 3 | [1,3] shift of a group |
| CN1CCC(C(=O)CO)O1 | 206 ± 3 | -114 ± 3 |  |

Start: FC[CH+]c1ccccc1

| product | barrier (kJ/mol) | reaction energy (kJ/mol) | kind |
|---|---|---|---|
| F[CH+]Cc1ccccc1 | 102 ± 3 | 98 ± 3 | [1,2] hydrogen shift |
| FC1CC12C=C[CH+]C=C2 | 109 ± 3 | 32 ± 3 |  |

Start: C[C@@]12C[C@@]1(C=S)C2

| product | barrier (kJ/mol) | reaction energy (kJ/mol) | kind |
|---|---|---|---|
| CC12CSC=C1C2 | 151 ± 2 | 23 ± 2 | [1,3] shift of a group |
| CC1=C/C(=C\S)C1 | 196 ± 2 | -45 ± 2 |  |

Start: CCN1SC1C

| product | barrier (kJ/mol) | reaction energy (kJ/mol) | kind |
|---|---|---|---|
| CC/N=C(/C)S | 189 ± 9 | -81 ± 2 |  |
| C/C=N/C(C)S | 225 ± 9 | -62 ± 2 |  |